Computed reactions, easiest found (gas phase, electronic energies; products apart; machine-learned potential, ±0.8 kcal/mol)

reactant: C=C=C1O[C@@](O)(F)C[C@@H]1CC
product: C=C=C1OC(=O)CC1CC.F
barrier: 34 kcal/mol
reaction energy: 2 kcal/mol

reactant: C=C=C1O[C@@](O)(F)C[C@@H]1CC
product: C=C=C(O)C(CC)CC(=O)F
barrier: 46 kcal/mol
reaction energy: 1 kcal/mol

reactant: C=C=C1O[C@@](O)(F)C[C@@H]1CC
product: C=C=C(OC(=O)F)C(C)CC
barrier: 86 kcal/mol
reaction energy: 2 kcal/mol